Computed barriers and reaction energies (gas phase, electronic energies; reactants and products apart; from a machine-learned potential)

reactant: CC(O)(O)C[BH2-][O+:3]1[CH2:2][N:1](C)[CH:4]1Cl
product: C/[N:1]=[CH:4]/Cl.CC(O)(O)C[BH2-][O+:3]=[CH2:2]
bonds: broken N1-C2, O3-C4
barrier: 31.4 ± 0.8 kcal/mol
reaction energy: +8.0 ± 0.9 kcal/mol

---

reactant: C1C[CH:1]=[CH:2]C1.N[c:3]1cc[cH:4]cc1
product: N[C@:3]12C=C[C@H:4](C=C1)[C@H:1]1CCC[C@H:2]12
bonds: formed C1-C4, C2-C3
barrier: 36.6 ± 0.8 kcal/mol
reaction energy: +4.6 ± 0.8 kcal/mol

reactant: C1C[CH:1]=[CH:2]C1.Nc1c[cH:3]cc[cH:4]1
product: NC1=C[C@H:3]2C=C[C@@H:4]1[C@H:1]1CCC[C@H:2]12
bonds: formed C1-C4, C2-C3
barrier: 36.8 ± 0.9 kcal/mol
reaction energy: +0.1 ± 0.8 kcal/mol

reactant: C1=[CH:1]CCC1.Nc1c[cH:2]cc[cH:3]1
product: NC1=C[CH2:2]C=C[CH:3]1[C:1]1=CCCC1
bonds: broken C1-H4; formed C1-C3, H4-C2
barrier: 60.0 ± 0.9 kcal/mol
reaction energy: +7.0 ± 0.8 kcal/mol

---

reactant: NC1=C(Cl)C=C=[N:1][CH2:2]1
product: NC(/C(Cl)=C\C#[N:1])=[CH2:2]
bonds: broken N1-C2
barrier: 12.2 ± 2.1 kcal/mol
reaction energy: -41.0 ± 0.6 kcal/mol

reactant: N[C:1]1=C(Cl)C=[C:2]=NC1
product: N[C:1]12CN=[C:2]1C=C2Cl
bonds: formed C1-C2
barrier: 48.6 ± 0.6 kcal/mol
reaction energy: +31.4 ± 0.6 kcal/mol

reactant: N[C:1]1=C(Cl)C=C=N[CH2:2]1
product: N[CH:1]1C(Cl)=C[C]N=[CH:2]1
bonds: broken C2-H3; formed C1-H3
barrier: 49.8 ± 0.6 kcal/mol
reaction energy: +16.2 ± 0.6 kcal/mol